Isomers by computed energy, eV (electronic energies, gas phase; best shapes found; ±0.03 eV)

isomer,energy
CCC1=CCNN=C1F,0.00
CCC1CC=NN=C1F,0.02
FC1=NNCCC12CC2,0.30
CCC1=C(F)N=NCC1,0.44
CC[C@@]12CC=NN1[C@H]2F,0.71
C=N/N=C(/F)C(=C)CC,0.75
CC[C@@H]1C(F)=NN2C[C@H]12,0.75

isomer,energy
C/N=C/COC,0.00
CN/C=C/OC,0.14
CNC1COC1,0.31

isomer,energy
C(=N/CC1CC1)/c1cccs1,0.00
C1=CS/C(=C/N=C/C2CC2)C1,0.51
C=N/C=C1/SC=CC1C1CC1,0.76

isomer,energy
CN1C[C@@H]2C[C@H]1C=CO2,0.00
C=C/C(=C\C=O)N(C)C,0.45
CN(C)C1C=COC=C1,0.53
CN(C)C1=C[C@@H]2O[C@@H]2C1,0.78